Computed reactions and barriers (gas phase, electronic energies; closed-shell steps only; machine-learned potential, ±0.6 kcal/mol)

CS(=O)(=O)[C@@H:2]1O[C@H:1]1C=[CH2:3]>>CS(=O)(=O)[CH:2]1O[CH:1]=C[CH2:3]1
broken C1–C2; formed C2–C3
barrier 58 kcal/mol   reaction energy -24 kcal/mol